Substituent effects on [R]C1C[OH+]1, computed (gas phase, no zero-point energy; closed-shell steps only; lowest routes found; ±0.013 eV)

R = isopropenyl: C=C(C)C1C[OH+]1 → C=[O+]CC(=C)C

barrier relative to R = H, reaction energy (eV)
R = H, 0.00, -0.36
R = tert-butyl, 0.05, -0.16
R = ethyl, 0.06, -0.19
R = isopropenyl, 0.09, -0.20
R = cyano, 0.21, -0.48
R = benzyl, 0.34, 0.07
R = chloromethyl, 0.35, -0.22
(R = H: 2.61 eV)